Easiest reactions found, calculated (gas phase, electronic energies; relative to the pair in contact; products in contact; ±0.05 eV)

N=C=NCc1ccc(C(F)(F)F)cc1.[N-]=[N+]=[N-]
1. [N-]=C=NCc1ccc(C(F)(F)F)cc1.[N-]=[N+]=N; Ea = 0.16 eV   energy change +0.04 eV
2. [N-]=[N+]=N/C([NH-])=N\Cc1ccc(C(F)(F)F)cc1; Ea = 0.69 eV   energy change +0.31 eV
3. N#C[NH-].[N-]=[N+]=NCc1ccc(C(F)(F)F)cc1; Ea = 2.89 eV   energy change +0.43 eV